Substituent effects on [R]C=CC#N with phosphaethene (addition), computed (gas phase, electronic energies; relative to separate molecules; lowest routes found; machine-learned potential, ±2 kJ/mol)

R = methoxycarbonyl: C=P.COC(=O)/C=C\C#N → COC(=O)C=C=C=NPC

| R | barrier relative to R = H (kJ/mol) | reaction energy (kJ/mol) |
|---|---|---|
| methoxycarbonyl | -8 | 3 |
| amino | 7 | 20 |
| oxiranyl | -2 | 17 |
| H | 0 | 20 |
| fluoro | 0 | 9 |
| difluoromethyl | 0 | 14 |
| fluoromethyl | -1 | 19 |
(R = H: 136 kJ/mol)